[R]CC(=O)CCO (loss of formaldehyde): calculated barriers against R (gas phase, no zero-point energy; lowest routes found; from a machine-learned potential)

R = trifluoromethoxy: O=C(CCO)COC(F)(F)F → C=C(O)COC(F)(F)F.C=O

barrier, kcal/mol
O=C(CCO)CCF → C=C(O)CCF.C=O: 40.3 ± 0.6
O=C(CCl)CCO → C=C(O)CCl.C=O: 40.4 ± 0.5
NCCC(=O)CCO → C=C(O)CCN.C=O: 40.4 ± 0.6
CC(C)(C)CC(=O)CCO → C=C(O)CC(C)(C)C.C=O: 40.7 ± 0.4
O=C(CF)CCO → C=C(O)CF.C=O: 40.7 ± 0.5
O=C(CCO)COC(F)(F)F → C=C(O)COC(F)(F)F.C=O: 40.9 ± 0.8
C=CCC(=O)CCO → C=CCC(=C)O.C=O: 40.9 ± 0.3
O=C(CBr)CCO → C=C(O)CBr.C=O: 41.0 ± 0.5
O=C(CCO)Cc1ccccc1 → C=C(O)Cc1ccccc1.C=O: 41.1 ± 0.5
Nc1ccc(CC(=O)CCO)cc1 → C=C(O)Cc1ccc(N)cc1.C=O: 41.2 ± 0.9
CC(=O)CCO → C=C(C)O.C=O: 41.3 ± 0.2
O=C(CCO)Cc1ccc(Cl)cc1 → C=C(O)Cc1ccc(Cl)cc1.C=O: 41.3 ± 0.9
O=C(C[SiH3])CCO → C=C(O)C[SiH3].C=O: 41.6 ± 0.5
O=C(O)CC(=O)CCO → C=C(O)CC(=O)O.C=O: 41.7 ± 0.4
O=C(CCO)CC(F)F → C=C(O)CC(F)F.C=O: 41.7 ± 0.6
O=C(CCO)CCCl → C=C(O)CCCl.C=O: 41.7 ± 0.6
CCC(=O)CCO → C=C(O)CC.C=O: 41.8 ± 0.3
CC(C)CC(=O)CCO → C=C(O)CC(C)C.C=O: 41.8 ± 0.4
O=C(CCO)CC(F)(F)F → C=C(O)CC(F)(F)F.C=O: 41.9 ± 0.7
N#CCCC(=O)CCO → C=C(O)CCC#N.C=O: 42.2 ± 0.6
CN(C)CC(=O)CCO → C=C(O)CN(C)C.C=O: 42.3 ± 0.6
O=CCC(=O)CCO → C=C(O)CC=O.C=O: 42.3 ± 0.3
NCC(=O)CCO → C=C(O)CN.C=O: 42.3 ± 0.5
O=C(CCO)CCCO → C=C(O)CCCO.C=O: 42.3 ± 0.4
CC(=O)CC(=O)CCO → C=C(O)CC(C)=O.C=O: 42.4 ± 0.4
C[Si](C)(C)CC(=O)CCO → C=C(O)C[Si](C)(C)C.C=O: 42.5 ± 0.7
C#CCCC(=O)CCO → C#CCCC(=C)O.C=O: 42.5 ± 0.4
CCCC(=O)CCO → C=C(O)CCC.C=O: 42.7 ± 0.3
C=CCCC(=O)CCO → C=CCCC(=C)O.C=O: 42.8 ± 0.4
O=C(CO)CCO → C=C(O)CO.C=O: 43.0 ± 0.3
O=C(CS)CCO → C=C(O)CS.C=O: 43.1 ± 0.5
C#CCC(=O)CCO → C#CCC(=C)O.C=O: 43.1 ± 0.3
N#CCC(=O)CCO → C=C(O)CC#N.C=O: 43.3 ± 0.6
COCCC(=O)CCO → C=C(O)CCOC.C=O: 43.8 ± 0.4
CC(=O)NCC(=O)CCO → C=C(O)CNC(C)=O.C=O: 44.2 ± 0.7
C=C(C)CC(=O)CCO → C=C(C)CC(=C)O.C=O: 44.8 ± 0.4
O=C(CCO)CB(O)O → C=C(O)CB(O)O.C=O: 45.8 ± 0.6